Calculated reactions (gas phase, no zero-point energy; relative to separate molecules; from a machine-learned potential, ±3 kJ/mol)

**COC(=O)C([SiH3])CSN**

| product | barrier (kJ/mol) | kind |
|---|---|---|
| CO[C@]1(O)NSC[C@H]1[SiH3] | 190 |  |
| C=C[SiH3].COC(=O)[NH2+][S-] | 290 |  |
| CO[SiH2]C(C=O)CSN | 290 |  |
| C=O.NSCC([SiH3])[C]O | 441 | loss of formaldehyde |

* * *

**O=c1oc2nn1NCN2.OCCC#CF**

| product | barrier (kJ/mol) | kind |
|---|---|---|
| O=C1OC2(C(F)=C=CCO)NCNN1N2 | 37 | addition |
| OC1(OCCC#CF)OC2=NN1NCN2 | 144 | addition |

* * *

**N/C(Cl)=C\O[C@H]1C[C@H]1Br**

| product | barrier (kJ/mol) | kind |
|---|---|---|
| Cl.N=C=CO[C@H]1C[C@H]1Br | 218 | loss of hydrogen chloride |
| NC(Cl)(C=O)C/C=C\Br | 240 |  |
| BrC1C=C1.NC(Cl)C=O | 253 |  |
| C/C(=C/Br)O/C=C(\N)Cl | 288 |  |
| O/C=C(/Cl)N[C@H]1C[C@H]1Br | 307 |  |
| Br.N/C(Cl)=C\OC1C=C1 | 313 | loss of hydrogen bromide |

* * *

**C[C@]12CC(=O)N1[C@@H](F)S2**

| product | barrier (kJ/mol) | kind |
|---|---|---|
| CC(=S)CC(=O)/N=C\F | 130 |  |
| CC1=[N+](C(F)[S-])C(=O)C1 | 139 | ring opening |
| CC1(CC(=O)F)N=CS1 | 161 |  |
| C=C=O.CC1=NC(F)S1 | 190 | retro-[2+2] cycloaddition |